Calculated relative energies of isomers, kcal/mol (gas phase, electronic energies; best shapes found; from a machine-learned potential, ±0.6 kcal/mol)

isomer,energy
BC[C@@H](C)[C@@](C)(O)F,0.0
BCC(O)(F)C(C)C,1.7
C/C(F)=C(/C)C[BH2-][OH2+],7.7

isomer,energy
CC1(C)CN=C(N)SC1,0.0
CC1(C)CNC(=N)SC1,2.7
CC(C)(CS)CN=C=N,19.7

isomer,energy
C/C=C/C(C)(O)CCCC,0.0
C=CCC(C)(O)CCCC,0.5
CCC/C=C(\C)CC(C)O,1.4
CCCC[C@@]1(C)C[C@H](C)O1,4.2

isomer,energy
C/N=C(/CCC(=O)O)C(C)C,0.0
CN/C(=C/CC(=O)O)C(C)C,3.3
C/N=C(/CC=C(O)O)C(C)C,22.3

isomer,energy
NC1CNN=CO1,0.0
NC/C=[NH+]/N=C\[O-],10.9
N=CCN/N=C\O,13.6
N/C=C/N/N=C\O,15.1

isomer,energy
C/P=C/C1=CO[SiH2]CC1,0.0
CP1C=C(C=O)CC[SiH2]1,9.9
CP1CC2=CO[SiH]1CC2,16.4
CP1[C@@H]2/C(=C/O)CC[Si@@H]21,25.8
CP1[SiH2]CCC2=COC21,40.5